Easiest reactions found, calculated (electronic energies, gas phase; reactants and products apart; closed-shell steps only)

# CCC[C@]1([C@H](C)S)C=CNO1
→ CCC[C@]1([C@H](C)S)C=C[N-][OH+]1: barrier 234 ± 3 kJ/mol; reaction energy +157 ± 3 kJ/mol
→ CCC[C@@]12ONC[C@@H]1S[C@H]2C: barrier 271 ± 3 kJ/mol; reaction energy -34 ± 3 kJ/mol
→ C=CC.CC(S)C1=CCNO1: barrier 275 ± 3 kJ/mol; reaction energy +101 ± 3 kJ/mol
→ C=CC1(CCC)C=CNO1.S: barrier 303 ± 3 kJ/mol; reaction energy +97 ± 3 kJ/mol

* * *

# COC(C)SCl.O=C=C/C=N/O
→ COC(C)(Cl)SN(O)/C=C\C=O: barrier 157 ± 4 kJ/mol; reaction energy -20 ± 4 kJ/mol
→ COC(CC(=O)/C=C\NO)SCl: barrier 214 ± 4 kJ/mol; reaction energy -87 ± 4 kJ/mol
→ CC(OCC(=O)/C=C\NO)SCl: barrier 215 ± 4 kJ/mol; reaction energy -89 ± 4 kJ/mol
→ COC(CC(=O)C/C=N/O)SCl: barrier 264 ± 4 kJ/mol; reaction energy -104 ± 4 kJ/mol

* * *

# C=CC(C)C#CC=O
→ C[C@H]1C(=C=C=O)[C@@H]1C: barrier 205 ± 2 kJ/mol; reaction energy +50 ± 1 kJ/mol
→ CC1=CCC(C=O)=C1: barrier 253 ± 1 kJ/mol; reaction energy -182 ± 1 kJ/mol
→ C#C.CC=C=CC=O: barrier 289 ± 1 kJ/mol; reaction energy +137 ± 2 kJ/mol
→ C=C1C(=C=CO)C1C: barrier 346 ± 1 kJ/mol; reaction energy +130 ± 1 kJ/mol

* * *

# B[C@]1(C[C@H](F)OC)CO1
→ COCCC1(BF)CO1: barrier 79 ± 3 kJ/mol; reaction energy -177 ± 3 kJ/mol
→ BCC(=O)CC(F)OC: barrier 142 ± 3 kJ/mol; reaction energy -112 ± 3 kJ/mol
→ CO[C]CC(BF)CO: barrier 206 ± 3 kJ/mol; reaction energy -72 ± 3 kJ/mol
→ C=O.C[O+]1[BH-]=CCC1F: barrier 225 ± 3 kJ/mol; reaction energy +43 ± 3 kJ/mol
→ BC1(/C=C/OC)CO1.F: barrier 231 ± 3 kJ/mol; reaction energy +97 ± 3 kJ/mol

* * *

# C=C=C=O.C[C@@H]1C[C@H](Br)C1
→ C[C@@]1(CC=C=O)C[C@@H](Br)C1: barrier 262 ± 3 kJ/mol; reaction energy -174 ± 3 kJ/mol

* * *

# CCCC(C)(CO)OCC
→ CC=O.CCCC(C)CO: barrier 374 ± 9 kJ/mol; reaction energy +28 ± 2 kJ/mol
→ C=O.CCCC(C)OCC: barrier 389 ± 2 kJ/mol; reaction energy +81 ± 2 kJ/mol
→ C=C.CCOC(C)(C)CO: barrier 407 ± 9 kJ/mol; reaction energy +98 ± 2 kJ/mol

* * *

# CC/C=C(\O)CC(O)CC
→ C/C=C/O.C=C(O)CCC: barrier 271 ± 2 kJ/mol; reaction energy +103 ± 2 kJ/mol
→ CCCC(=O)CC(O)CC: barrier 273 ± 2 kJ/mol; reaction energy -44 ± 2 kJ/mol
→ C.C=CC(=O)CC(O)CC: barrier 288 ± 2 kJ/mol; reaction energy +43 ± 2 kJ/mol
→ CC/C=C(/C)O.CCC=O: barrier 374 ± 2 kJ/mol; reaction energy +63 ± 2 kJ/mol
→ CCC(C)O.CCC=C=O: barrier 400 ± 2 kJ/mol; reaction energy +86 ± 2 kJ/mol

* * *

# N[C@]12C[C@H]1N2CO
→ N[C]C/C=N/CO: barrier 87 ± 2 kJ/mol; reaction energy -44 ± 2 kJ/mol
→ C=C/C(N)=N/CO: barrier 99 ± 2 kJ/mol; reaction energy -225 ± 2 kJ/mol
→ CC1C(=N)N1CO: barrier 360 ± 2 kJ/mol; reaction energy -114 ± 2 kJ/mol